Isomers, calculated energies in kJ/mol (gas phase, no zero-point energy; best shapes found; from a machine-learned potential, ±3 kJ/mol)

isomer,energy
CS(=O)c1ccccc1,0
CSC1=CC=CC1C=O,48
[CH2-][S+](O)c1ccccc1,122
[CH2-][S+]1OC2CC=CC=C21,266
C=S(=O)=C1C=CC=CC1,301